Calculated start, saddle point and product (gas phase, electronic energies; machine-learned potential, ±0.6 kcal/mol)

C[C@](S)(Cl)[C@H](F)C=N → C[C@@]1(Cl)S[C@@H](N)[C@H]1F

15
reactant, positions in Å
C -1.20 -1.05 0.39
C 0.27 -0.79 0.62
S 1.36 -1.68 -0.54
Cl 0.73 -1.44 2.23
C 0.63 0.70 0.64
F -0.07 1.32 1.66
C 0.31 1.51 -0.59
N 0.03 1.00 -1.72
H -1.47 -0.73 -0.61
H -1.79 -0.51 1.12
H -1.39 -2.12 0.49
H 0.87 -1.07 -1.62
H 1.69 0.79 0.87
H 0.33 2.58 -0.40
H -0.16 1.74 -2.40

15
transition state, 29 kcal/mol above the reactant
C -1.11 -1.22 0.51
C 0.34 -0.81 0.68
S 1.48 -1.33 -0.60
Cl 0.82 -1.40 2.34
C 0.59 0.68 0.69
F -0.37 1.43 1.41
C 0.58 1.32 -0.66
N -0.04 0.92 -1.73
H -1.52 -0.83 -0.42
H -1.71 -0.85 1.33
H -1.17 -2.30 0.47
H -0.14 -0.09 -1.83
H 1.55 0.87 1.16
H 0.92 2.35 -0.68
H -0.08 1.51 -2.54

15
product, -5 kcal/mol relative to the reactant
C -1.07 -1.32 0.58
C 0.32 -0.76 0.77
S 1.42 -0.91 -0.69
Cl 1.01 -1.44 2.27
C 0.43 0.77 0.71
F -0.74 1.42 0.99
C 0.90 0.90 -0.75
N -0.12 1.30 -1.66
H -1.53 -0.90 -0.31
H -1.69 -1.08 1.45
H -1.01 -2.40 0.47
H -0.96 0.76 -1.59
H 1.20 1.12 1.39
H 1.77 1.53 -0.88
H 0.21 1.27 -2.62

Changing bonds at start, saddle and product (Å; atoms numbered as listed): S3-H12 1.34, 2.38, 3.04; S3-C7 3.35, 2.80, 1.88; N8-H12 2.24, 1.03, 1.01